Easiest computed reactions found for CC(=O)C/C=C\C#N, by partner (gas phase, no zero-point energy; relative to separate molecules; machine-learned potential, ±3 kJ/mol)

barrier and reaction energy in kJ/mol
hydrazine → CC(O)(C/C=C\C#N)NN   107   -63
vinyl alcohol → CC(=O)C/C=C\C(=N)CC=O   110   -49
hydrogen bromide → CC(=O)C/C=C\C(=N)Br   111   -17
cyclopentadiene → CC(=O)/C=C/[C@H](C#N)[C@@H]1C=CCC1   120   -84
hydrogen chloride → CC(=O)C/C=C\C(=N)Cl   134   0
methanol → COC(C)(O)C/C=C\C#N   153   -50